Calculated barriers (gas phase, no zero-point energy; closed-shell steps only; machine-learned potential)

Reactions of CN(C)[C@H]1CC[C@@H]1c1ccco1

| product | barrier (kcal/mol) | kind |
|---|---|---|
| C=CC(CN(C)C)c1ccco1 | 75 ± 1 |  |
| C=C=CC(=O)[C@H]1CC[C@@H]1N(C)C | 97 ± 1 |  |

Reactions of CC[C@H]1CC[C@@H]1C(=O)OC

| product | barrier (kcal/mol) | kind |
|---|---|---|
| C=CC(=O)OC.C=CCC | 62 ± 2 | retro-[2+2] cycloaddition |
| CCC1CCC1=C=O.CO | 81 ± 1 | loss of methanol |
| CC[C@H]1CCC(=O)[C@@H]1OC | 112 ± 1 |  |